Easiest reactions found, calculated (electronic energies, gas phase; relative to separate molecules; ±0.8 kcal/mol)

**C#COC(C)N.S=C=C1NCS1**
- C[C@@H](N)[C@]1(C(=S)C=C=O)NCS1: Ea = 5 kcal/mol; energy change -80 kcal/mol
- C=C(OC(C)N)C(=S)C1=NCS1: Ea = 19 kcal/mol; energy change -70 kcal/mol